Easiest reactions found, calculated (gas phase, electronic energies; reactants and products apart; closed-shell steps only; machine-learned potential)

C=C(C)[C@](C)(F)[C@H](N)CC
* CC(C)=C(C)F.CCC=N, barrier 240 ± 3 kJ/mol   ΔE = 76 ± 3 kJ/mol
* C=C(C)C(=C)C(N)CC.F, barrier 258 ± 3 kJ/mol   ΔE = 69 ± 3 kJ/mol  (loss of hydrogen fluoride)
* C/C=C/N.C=C(C)C(C)F, barrier 415 ± 3 kJ/mol   ΔE = 95 ± 3 kJ/mol
* C[C@@H]1C[C@@H](C)[C@](C)(F)[C@@H]1N, barrier 443 ± 3 kJ/mol   ΔE = -69 ± 3 kJ/mol


C=C1C=C(O)C(Br)CC1
* OC1=CCCC(CBr)=C1, barrier 199 ± 3 kJ/mol   ΔE = 13 ± 3 kJ/mol  ([1,5] shift of a group)
* Br.C=C1C=C(O)C=CC1, barrier 203 ± 9 kJ/mol   ΔE = 84 ± 3 kJ/mol  (loss of hydrogen bromide)
* C=C1CCC(Br)C(=O)C1, barrier 270 ± 3 kJ/mol   ΔE = -8 ± 3 kJ/mol  ([1,3] hydrogen shift)
* CC1=CC(O)=C(Br)CC1, barrier 297 ± 3 kJ/mol   ΔE = -1 ± 3 kJ/mol  ([1,5] hydrogen shift)
* C=C1C=C=C(Br)CC1.O, barrier 355 ± 3 kJ/mol   ΔE = 251 ± 3 kJ/mol  (loss of water)
* C=C(C=C=O)CCCBr, barrier 396 ± 3 kJ/mol   ΔE = 75 ± 3 kJ/mol


C=C1C2=[N+]1[BH-]1N=C12
* C=C1N2BC12C#N, barrier 17 ± 2 kJ/mol   ΔE = -213 ± 2 kJ/mol


CCCOC1(S)C[SiH2]CS1
* CCCOC(=S)C[SiH2]CS, barrier 152 ± 3 kJ/mol   ΔE = -6 ± 3 kJ/mol
* CCCO.S=C1C[SiH2]CS1, barrier 173 ± 3 kJ/mol   ΔE = 37 ± 3 kJ/mol
* CCCO.SC1=C[SiH2]CS1, barrier 254 ± 3 kJ/mol   ΔE = 58 ± 3 kJ/mol
* CCCOC1(C)SC[SiH2]S1, barrier 304 ± 3 kJ/mol   ΔE = -66 ± 3 kJ/mol


O=C=C1O[SiH2]1.OCCOCS
* O=C=C(OCCOCS)[SiH2]O, barrier 55 ± 3 kJ/mol   ΔE = -227 ± 3 kJ/mol
* O=C(SCOCCO)C1O[SiH2]1, barrier 91 ± 3 kJ/mol   ΔE = -187 ± 3 kJ/mol  (addition)
* O=C[C@]1([C@H](S)OCCO)O[SiH2]1, barrier 186 ± 9 kJ/mol   ΔE = -173 ± 3 kJ/mol  (addition)


C=C1N[C@](C)(OC)C(=C)[C@H]1C
* C=C1NC(C)=C(C)C1C.C=O, barrier 180 ± 3 kJ/mol   ΔE = 43 ± 3 kJ/mol  (loss of formaldehyde)
* C=C1[C@@H](C)C(C)=N[C@]1(C)OC, barrier 280 ± 3 kJ/mol   ΔE = -20 ± 3 kJ/mol  ([1,3] hydrogen shift)
* C.C=C1N=C(OC)C(=C)C1C, barrier 399 ± 3 kJ/mol   ΔE = 17 ± 3 kJ/mol  (loss of methane)
* C#CNC(C)(OC)C(=C)CC, barrier 499 ± 3 kJ/mol   ΔE = 175 ± 3 kJ/mol


N#CC1(F)C=N1.NC1C=CC1
* N#C[C@]1(F)N[C@@H]1[C@@H]1C=C[C@H]1N, barrier 106 ± 3 kJ/mol   ΔE = -142 ± 3 kJ/mol  (addition)
* N#C[C@]1(F)CN1[C@@H]1C=C(N)C1, barrier 114 ± 3 kJ/mol   ΔE = -154 ± 3 kJ/mol  (addition)
* N=C([C@H]1C=C[C@H]1N)[C@@]1(F)C=N1, barrier 125 ± 3 kJ/mol   ΔE = -73 ± 3 kJ/mol  (addition)
* NC1=C[C@H](/N=C/[C@@]2(F)C=N2)C1, barrier 171 ± 3 kJ/mol   ΔE = -77 ± 3 kJ/mol  (addition)
* N[C@H]1C=C[C@H]1/N=C/[C@]1(F)C=N1, barrier 176 ± 3 kJ/mol   ΔE = -45 ± 3 kJ/mol  (addition)


CC1NCC=C1N
* C[C@]12NC[C@H]1[C@H]2N, barrier 297 ± 2 kJ/mol   ΔE = 132 ± 2 kJ/mol
* CC1NCCC1=N, barrier 299 ± 2 kJ/mol   ΔE = -13 ± 2 kJ/mol  ([1,3] hydrogen shift)
* C[C@H]1N2CC[C@@]12N, barrier 325 ± 2 kJ/mol   ΔE = 123 ± 2 kJ/mol
* C.Nc1cc[nH]c1, barrier 335 ± 2 kJ/mol   ΔE = -8 ± 2 kJ/mol  (loss of methane)